Calculated reactions (gas phase, no zero-point energy; products apart; ±0.5 kcal/mol)

CC[CH:1](C([NH2:3])=[S:4])[Cl:2] → CC[CH:1]1C(=[NH:3])[S:4]1.[ClH:2] (loss of hydrogen chloride): broken C1-Cl2, N3-H5; formed C1-S4, Cl2-H5; energy change 34.4 kcal/mol   barrier 33.7 kcal/mol

CCC(Cl)C([NH2:1])=[S:2] → CCC(Cl)C(=[NH:1])[SH:2] ([1,3] hydrogen shift): broken N1-H3; formed S2-H3; energy change 13.0 kcal/mol   barrier 39.9 kcal/mol

CC[CH:1](Cl)C(N)=[S:2] → CC/[C:1](Cl)=C(/N)[SH:2] ([1,3] hydrogen shift): broken C1-H3; formed S2-H3; energy change 15.0 kcal/mol   barrier 57.8 kcal/mol

C[CH2:1][CH:2](C(N)=S)[Cl:3] → C[CH:1]([CH2:2]C(N)=S)[Cl:3] (rearrangement): broken C1-H4, C2-Cl3; formed C1-Cl3, C2-H4; energy change -1.1 kcal/mol   barrier 61.6 kcal/mol

N[C:2](C(Cl)C[CH3:1])=[S:3] → N[C@:2]1([SH:3])[C@H](Cl)C[CH2:1]1 (rearrangement): broken C1-H4; formed C1-C2, S3-H4; energy change 21.7 kcal/mol   barrier 82.2 kcal/mol

CC[CH:1](Cl)[C:2](=S)[NH2:3] → CC[CH2:1]Cl.S=[C:2]=[NH:3] (fragmentation): broken C1-C2, N3-H4; formed C1-H4; energy change 17.9 kcal/mol   barrier 93.7 kcal/mol